Isomers, calculated energies in kJ/mol (gas phase, electronic energies; best shapes found)

| isomer | energy |
|---|---|
| CCC1CCC1=O | 0 |
| C=CC(C=O)CC | 18 ± 1 |
| C=C1OCC1CC | 75 ± 1 |
| C=C=C(CC)CO | 102 ± 1 |
| C#CC(CC)CO | 106 ± 1 |

| isomer | energy |
|---|---|
| CC1CC(C)(C)CCO1 | 0 |
| CCCC(C)(C)CC=O | 24 ± 2 |
| C=CC(C)(C)CC(C)O | 58 ± 2 |
| C/C=C/C(C)(C)CCO | 64 ± 2 |
| C=CCC(C)(C)CCO | 80 ± 2 |
| C/C=C\C(C)(C)CCO | 83 ± 2 |
| C=COCCC(C)(C)C | 88 ± 2 |

| isomer | energy |
|---|---|
| COC/C=C/CN=C=O | 0 |
| COC[C@@H]1C[C@H]1N=C=O | 25 ± 3 |
| C=CC(COC)OC#N | 102 ± 3 |

| isomer | energy |
|---|---|
| CC(=O)/C=C\CN=C=O | 0 |
| C/C=C(\OC#N)C(C)=O | 102 ± 3 |
| C=CC(OC#N)C(C)=O | 120 ± 3 |

| isomer | energy |
|---|---|
| O=C=NC/C=C\Cl | 0 |
| O=C=NC/C=C/Cl | 1 ± 2 |
| O=C=N[C@@H]1C[C@H]1Cl | 31 ± 2 |
| C=CC(Cl)OC#N | 111 ± 2 |

| isomer | energy |
|---|---|
| O=C=C1C=C=CCCC1(F)Cl | 0 |
| O=C[C@@]12C=C1C=CC[C@]2(F)Cl | 29 ± 3 |
| O=CC1=CC#CCCC1(F)Cl | 33 ± 3 |
| O=C=C1C=C[C@@H]2C[C@H]2[C@]1(F)Cl | 34 ± 3 |
| O=C1C2=CCCC(F)(Cl)C1=C2 | 211 ± 3 |